Computed reactant, transition state and product (gas phase, electronic energies; ±0.4 kcal/mol)

CC=C=Cc1ccco1 → C=C/C=C\c1ccco1 ([1,3] hydrogen shift)

Start (Å)
C 0.39 0.74 0.97
C 1.14 0.90 -0.10
C 1.87 1.05 -1.17
C 1.41 1.77 -2.41
C -0.50 -0.39 1.17
C -0.77 -1.53 0.47
C -1.77 -2.23 1.21
C -2.03 -1.46 2.30
O -1.27 -0.34 2.29
H 0.41 1.48 1.76
H 2.87 0.63 -1.18
H 2.08 2.60 -2.64
H 1.43 1.10 -3.27
H 0.41 2.16 -2.29
H -0.30 -1.82 -0.45
H -2.23 -3.17 0.97
H -2.70 -1.57 3.13

Saddle point (Å), 69.4 kcal/mol above the start
C 0.22 1.01 0.80
C 0.99 1.20 -0.29
C 1.65 0.62 -1.32
C 1.46 1.59 -2.38
C -0.50 -0.20 1.07
C -0.60 -1.41 0.43
C -1.48 -2.21 1.21
C -1.86 -1.44 2.27
O -1.27 -0.21 2.19
H 0.03 1.84 1.48
H 2.20 -0.32 -1.35
H 2.05 2.50 -2.32
H 1.23 1.28 -3.40
H 0.69 2.18 -1.25
H -0.11 -1.68 -0.49
H -1.80 -3.22 1.02
H -2.50 -1.60 3.11

Product (Å), -12.9 kcal/mol from the start
C -0.03 1.13 0.72
C 0.70 1.59 -0.32
C 1.17 0.84 -1.47
C 1.85 1.41 -2.47
C -0.55 -0.19 0.96
C -0.62 -1.39 0.30
C -1.31 -2.30 1.17
C -1.61 -1.59 2.29
O -1.16 -0.32 2.18
H -0.29 1.83 1.50
H 0.98 -0.23 -1.50
H 2.06 2.47 -2.47
H 2.19 0.83 -3.32
H 0.97 2.64 -0.30
H -0.26 -1.61 -0.68
H -1.55 -3.33 0.98
H -2.12 -1.84 3.20

Bond lengths, start to saddle to product (Å; atoms in order): C4–H14 1.09, 1.50, 2.64; C2–H14 2.63, 1.40, 1.08